Computed reactions, easiest found (gas phase, electronic energies; products apart; closed-shell steps only; machine-learned potential)

Reactions of CO/C=C(/O)NCN

| product | reaction energy (kcal/mol) | barrier (kcal/mol) | kind |
|---|---|---|---|
| C=N.COCC(=N)O | 5.5 ± 0.6 | 39.9 ± 0.6 |  |
| COCC(=O)NCN | -27.9 ± 0.6 | 41.7 ± 0.6 | [1,3] hydrogen shift |
| CO/C=C(/O)[N-]C[NH3+] | 43.9 ± 0.6 | 51.8 ± 0.6 | [1,3] hydrogen shift |
| C=N/C(O)=C\OC.N | 16.5 ± 0.6 | 54.2 ± 0.6 | loss of ammonia |
| COC=C=NCN.O | 27.3 ± 0.6 | 67.1 ± 0.6 | loss of water |

Reactions of OC(CF)(CS)CCP

| product | reaction energy (kcal/mol) | barrier (kcal/mol) | kind |
|---|---|---|---|
| F.OC1(CCCP)CS1 | 8.2 ± 0.6 | 65.4 ± 0.7 | loss of hydrogen fluoride |
| FC/C(=C/S)CCP.O | 14.3 ± 0.6 | 70.6 ± 0.6 | loss of water |
| FC/C(=C/CP)CS.O | 15.1 ± 0.6 | 74.0 ± 0.6 | loss of water |
| F/C=C(\CS)CCP.O | 14.8 ± 0.6 | 74.2 ± 0.6 | loss of water |
| FC/C(=C\S)CCP.O | 14.4 ± 0.6 | 75.5 ± 0.6 | loss of water |
| F.OC1(CS)CCPC1 | -11.4 ± 0.6 | 78.3 ± 2.1 | loss of hydrogen fluoride |
| C=S.OC(CF)CCP | 28.8 ± 0.6 | 84.5 ± 0.7 |  |
| CS.O=C(CF)CCP | 13.4 ± 0.6 | 86.0 ± 0.6 | loss of methanethiol |
| CCC(CF)(CS)OP | -3.1 ± 0.6 | 86.5 ± 0.7 |  |
| CCP.O=C(CF)CS | 14.1 ± 0.6 | 86.9 ± 0.7 |  |

Reactions of C/C=C1/CNP(C)C1

| product | reaction energy (kcal/mol) | barrier (kcal/mol) | kind |
|---|---|---|---|
| C=PNCC(=C)CC | 20.0 ± 0.6 | 52.5 ± 0.6 |  |
| C=PC/C(=C\C)CN | 29.6 ± 0.6 | 58.1 ± 0.6 |  |
| C.C/C=C1/CN=PC1 | 23.6 ± 0.6 | 87.8 ± 0.6 | loss of methane |
| C/C=C(\C)C/N=P\C | 21.3 ± 0.6 | 95.1 ± 0.6 |  |
| CCC12CNP(C1)C2 | 2.8 ± 0.6 | 95.7 ± 0.6 |  |

Reactions of C=N/C(C)=C(\C)BC

| product | reaction energy (kcal/mol) | barrier (kcal/mol) | kind |
|---|---|---|---|
| C=C(BC)/C(C)=N\C | 2.2 ± 0.6 | 33.3 ± 0.6 | [1,5] hydrogen shift |
| C=N[C@]1(C)B(C)[C@H]1C | 19.0 ± 0.6 | 50.1 ± 0.6 |  |
| CBC1CCN=C1C | -17.6 ± 0.6 | 70.3 ± 0.6 |  |
| CBC1=C(C)NCC1 | -23.6 ± 0.6 | 82.3 ± 0.6 |  |